[4+2] cycloaddition, calculated reaction energy and barrier (electronic energies, gas phase; relative to separate molecules; ±0.9 kcal/mol)

(reaction energy, barrier; kcal/mol)
C=CCC1=CNO1.PC(=S)C1=CN1 | PC1=C2N[C@@H]2[C@H](CC2=CNO2)CS1 | -60.1 | 8.2
C=C(F)C#CF.O=c1soc2csson12 | O=C1SO[C@@]23CC(F)=C=C(F)[C@@H]2SSON13 | -37.0 | 18.7
C=C/C=C/NO.S/C=C1\CN1 | ON[C@@H]1C=CC[C@@H](S)[C@@]12CN2 | -54.7 | 21.9
BCC(=C)C=N.NC1=C(N)OC1 | BCC1=CN[C@@]2(N)OC[C@@]2(N)C1 | -48.9 | 22.8
C=C(F)C1=NN1.F/C=C1/NS1 | FC1=C2NN2[C@@H](F)[C@@]2(C1)NS2 | -43.8 | 26.7
CC1C=C1C=O.O=C(F)ON1ON1F | C[C@@H]1C2=CO[C@@](F)(ON3ON3F)O[C@@H]21 | -10.2 | 28.4
C=C(F)C1=NN1.F/C=C1/NS1 | FC1=C2NN2[C@@]2(NS2)[C@H](F)C1 | -40.9 | 29.3
C=C(F)C#CF.O=c1soc2csson12 | O=C1SO[C@@]23C(F)=C=C(F)C[C@@H]2SSON13 | -33.2 | 29.5
C=C(C)C(C)=N.C=C=C/C=N\C | C=C1C=CN(C)CC1(C)C(C)=N | -51.8 | 33.7
C=CN1CC1N.NP1C=NC1=O | N[C@@H]1CN1[C@@H]1C[C@H]2N=C(O1)P2N | +21.2 | 34.0
C=C(F)C#CF.O=c1soc2csson12 | FC1=C=C(F)OC2(C1)SOc1csson12 | -11.6 | 36.1
C=C(F)C#CF.O=c1soc2csson12 | FC1=C=C(F)C2(OC1)SOc1csson12 | +3.3 | 38.5